Loss of hydrogen chloride: 14 computed examples (electronic energies, gas phase; closed-shell steps only; ±2 kJ/mol)

(barrier; kJ/mol)
- C[C@H]1C[C@H](Cl)/C1=C\O → CC1CC=C1C=O.Cl: 103
- CC1(N)CC1(Cl)Cl → C=C(Cl)C(C)=N.Cl: 117
- CCO[Si@H]1NC[C@@]1(O)Cl → CCO[SiH]1NCC1=O.Cl: 148
- C[C@H](O)[C@](P)(Cl)OCl → CC(O)C(=P)OCl.Cl: 152
- C[C@H](O)[C@](P)(Cl)OCl → C/C(O)=C(\P)OCl.Cl: 190
- FC1=C(C(=S)Cl)C1 → Cl.FC1=CC1=C=S: 201
- C=NCC(=S)Cl → C=NC=C=S.Cl: 203
- CN1CC=C1C(C)(C)Cl → C=C(C)C1=CCN1C.Cl: 207
- C/C(=C(/O)Cl)C(C)(O)O → CC(=C=O)C(C)(O)O.Cl: 210
- CNC(CS)C(C)(C)Cl → CNC(CS)=C(C)C.Cl: 213
- CC[C@H](Cl)[C@](C)(N)CC → C/C=C/C(C)(N)CC.Cl: 213
- C=C1[C@@H](C)NC[C@H]1Cl → C=C1C=CNC1C.Cl: 219
- O=C1CC(CCl)C(=O)N1 → C=C1CC(=O)NC1=O.Cl: 262
- NC1=C(Cl)CC=C1 → Cl.N=C1C=CC=C1: 385